Calculated reaction energies (electronic energies, gas phase; relative to separate molecules; products apart, ions in contact; closed-shell steps only; ±0.8 kcal/mol)

Reactant: Clc1conc1Br.NC1CC=C1O
Product: NC1=C(O)[C@@H]([C@H]2ON=C(Br)[C@@H]2Cl)C1
Reaction energy: -17.2 kcal/mol

Reactant: Clc1conc1Br.NC1CC=C1O
Product: NC1=C(O)[C@@H]([C@@]2(Cl)CON=C2Br)C1
Reaction energy: -16.6 kcal/mol

Reactant: Clc1conc1Br.NC1CC=C1O
Product: N[C@@H]1C[C@@H]([C@]2(Cl)CON=C2Br)C1=O
Reaction energy: -20.8 kcal/mol

Reactant: Clc1conc1Br.NC1CC=C1O
Product: N[C@@H]1C[C@H]([C@@]2(Cl)CON=C2Br)C1=O
Reaction energy: -23.4 kcal/mol

Reactant: Clc1conc1Br.NC1CC=C1O
Product: N[C@@H]1C[C@@H](N2OC=C(Cl)[C@@H]2Br)C1=O
Reaction energy: -8.1 kcal/mol


Reactant: C=C(C)C(S)(S)CC
Product: C=C(C)C(=S)CC.S
Reaction energy: +11.1 kcal/mol

Reactant: C=C(C)C(S)(S)CC
Product: CCC1(S)SC1(C)C
Reaction energy: -7.2 kcal/mol

Reactant: C=C(C)C(S)(S)CC
Product: C=C.CC(C)=C(S)S
Reaction energy: +22.5 kcal/mol

Reactant: C=C(C)C(S)(S)CC
Product: C=CC.CCC(=S)S
Reaction energy: +13.4 kcal/mol

Reactant: C=C(C)C(S)(S)CC
Product: C=C(C)C(=S)S.CC
Reaction energy: +9.6 kcal/mol

Reactant: C=C(C)C(S)(S)CC
Product: C=C(C)C(C)(S)CS
Reaction energy: -2.4 kcal/mol


Reactant: C=C(CC([O-])N(C)C)N(C)C
Product: C=C([CH2-])N(C)C.CN(C)C=O
Reaction energy: +10.1 kcal/mol

Reactant: C=C(CC([O-])N(C)C)N(C)C
Product: C=C([CH-]C(O)N(C)C)N(C)C
Reaction energy: +15.6 kcal/mol

Reactant: C=C(CC([O-])N(C)C)N(C)C
Product: C=C(C[C-](O)N(C)C)N(C)C
Reaction energy: +39.2 kcal/mol

Reactant: C=C(CC([O-])N(C)C)N(C)C
Product: C=NC(O)CC(=C)N(C)C.[CH3-]
Reaction energy: +48.1 kcal/mol

Reactant: C=C(CC([O-])N(C)C)N(C)C
Product: C=NC.C=[C-]CC(O)N(C)C
Reaction energy: +39.6 kcal/mol


Reactant: CC1SCC1=O.POCCCS
Product: C[C@@H]1SC[C@@H]1OPOCCCS
Reaction energy: -27.0 kcal/mol

Reactant: CC1SCC1=O.POCCCS
Product: CCSCC(=O)SCCCOP
Reaction energy: -22.5 kcal/mol

Reactant: CC1SCC1=O.POCCCS
Product: C[C@@H](C(=O)CS)[C@H](CS)COP
Reaction energy: -18.1 kcal/mol